Calculated barriers (gas phase, electronic energies; relative to separate molecules; closed-shell steps only; machine-learned potential)

Reactions of CC(N)COC(P)=C=O
→ CC(N)COC(=P)C=O: Ea = 172 ± 3 kJ/mol
→ C[C@]1(N)CO[C@@]1(P)C=O: Ea = 181 ± 9 kJ/mol
→ CC(N)CO.O=C=C=P: Ea = 221 ± 3 kJ/mol
→ CC(N)C=O.OC#CP: Ea = 276 ± 3 kJ/mol
→ CC(N)COC1=[PH]=C1O: Ea = 310 ± 3 kJ/mol
→ CC=N.COC(P)=C=O: Ea = 451 ± 3 kJ/mol

---

Reactions of C=NC(C)C/C=C\O
→ C[C@H]1C[C@@H](C=O)CN1: Ea = 93 ± 3 kJ/mol
→ C=CC(O)C/N=C/C: Ea = 147 ± 2 kJ/mol
→ C=NC(C)CCC=O: Ea = 153 ± 2 kJ/mol
→ C=CCO.C=CN=C: Ea = 273 ± 2 kJ/mol
→ C/C=N/C.C=C=CO: Ea = 292 ± 2 kJ/mol

---

Reactions of CCC1=CC1F.c1noc2c1OCN2
→ CC[C@]1([C@@]23C=NOC2=NCO3)C[C@@H]1F: Ea = 114 ± 4 kJ/mol
→ CC[C@H]1[C@@H](F)[C@@H]1N1COc2cnoc21: Ea = 292 ± 4 kJ/mol

---

Reactions of CC(C)(C)[C@H]1O[C@H]1N
→ CC(C)(C)C(O)C=N: Ea = 130 ± 2 kJ/mol
→ CC(C)(C)C(=O)CN: Ea = 170 ± 2 kJ/mol

---

Reactions of C=C/C(C)=C1/COS1
→ CC1=CC[S+]=C1C[O-]: Ea = 60 ± 2 kJ/mol
→ C/C=C(/C)[C-]1C2O[S+]12: Ea = 268 ± 2 kJ/mol
→ C=CC(C)=C=S.C=O: Ea = 295 ± 9 kJ/mol

---

Reactions of CC(C)(O)C(C)(O)CN
→ C=C(C)C(C)(O)CN.O: Ea = 299 ± 3 kJ/mol
→ C/C(=C\N)C(C)(C)O.O: Ea = 329 ± 3 kJ/mol
→ C.CC(C)(O)C(=O)CN: Ea = 359 ± 3 kJ/mol
→ C.CC(=O)C(C)(O)CN: Ea = 379 ± 3 kJ/mol
→ CC(=O)C(C)(C)O.CN: Ea = 408 ± 3 kJ/mol

---

Reactions of CCO/C(S)=N/C(CC)=N\C
→ CCOC(=S)/N=C(/CC)NC: Ea = 114 ± 3 kJ/mol
→ C=N/C(CC)=N\C(S)OCC: Ea = 178 ± 3 kJ/mol

---

Reactions of CC=C=C=CCl
→ C#C/C(Cl)=C/C: Ea = 238 ± 2 kJ/mol
→ C=CC#CCCl: Ea = 262 ± 2 kJ/mol
→ C/C=C\C#CCl: Ea = 385 ± 2 kJ/mol